Easiest calculated reactions found for C=C(C)F, by partner (electronic energies, gas phase; relative to separate molecules; machine-learned potential)

methylborane: CBCC(C)F, barrier -4.1 ± 0.4 kcal/mol, ΔE -33.7 ± 0.4 kcal/mol
hydroxyborane: CC(F)CBO, barrier 14.0 ± 0.4 kcal/mol, ΔE -34.6 ± 0.4 kcal/mol
N,N-dimethylvinylamine: C=C(F)CC(C)N(C)C, barrier 38.5 ± 0.7 kcal/mol, ΔE -17.6 ± 0.6 kcal/mol
phosphine: CC(C)(F)P, barrier 47.4 ± 2.0 kcal/mol, ΔE -23.5 ± 0.4 kcal/mol
ethanol: CCOC(C)(C)F, barrier 49.9 ± 0.5 kcal/mol, ΔE -26.6 ± 0.5 kcal/mol